Computed barriers and reaction energies (gas phase, electronic energies; products apart)

reactant: C[C@@H]1C=CSN1[C@H:1]([NH2:2])[F:3]
product: CC1C=CSN1[CH:1]=[NH:2].[FH:3]
bonds: broken C1-F3, N2-H4; formed F3-H4
reaction energy: 10.7 ± 0.6 kcal/mol
barrier: 30.8 ± 0.7 kcal/mol

reactant: C[C@@H:1]1[CH:2]=C[S:3][N:4]1[C@H](N)F
product: C/[C:1]([CH2:2]C=[S:3])=[N:4]/C(N)F
bonds: broken C1-H5, S3-N4; formed C2-H5
reaction energy: 0.1 ± 0.7 kcal/mol
barrier: 70.3 ± 0.6 kcal/mol

reactant: C[C@H]1N([C@@H](F)[NH2:3])S[CH:2]=[CH:1]1
product: C[C@H]1N2S[C@@H:2]([CH2:1]1)[NH:3][C@@H]2F
bonds: broken N3-H4; formed C1-H4, C2-N3
reaction energy: -5.0 ± 0.6 kcal/mol
barrier: 70.4 ± 0.6 kcal/mol

reactant: C[C@@H:1]1C=C[S:2][N:3]1[C@H](N)F
product: C/[C:1](=C/C=[S:2])[NH:3]C(N)F
bonds: broken C1-H4, S2-N3; formed N3-H4
reaction energy: -9.9 ± 0.7 kcal/mol
barrier: 73.1 ± 0.7 kcal/mol

reactant: C[C@H]1N([C@@H](F)[NH2:3])S[CH:2]=[CH:1]1
product: C[C@H]1N2S[CH2:2][C@@H:1]1[NH:3][C@@H]2F
bonds: broken N3-H4; formed C1-N3, C2-H4
reaction energy: -2.2 ± 0.6 kcal/mol
barrier: 77.5 ± 0.7 kcal/mol

* * *

reactant: C=CO/[C:1](CO)=N/C=N\[OH:2]
product: C=CO[CH:1](CO)/N=C\N=[O:2]
bonds: broken O2-H3; formed C1-H3
reaction energy: 31.1 ± 2.1 kcal/mol
barrier: 48.8 ± 0.8 kcal/mol

reactant: C=CO/C(CO)=N/[CH:1]=[N:2]\O
product: C=CO/C(CO)=N/[C:1][NH:2]O
bonds: broken C1-H3; formed N2-H3
reaction energy: 33.0 ± 0.7 kcal/mol
barrier: 74.9 ± 0.7 kcal/mol

* * *

reactant: C/C(CNCN)=[C:1](/[OH:2])[Cl:3]
product: CC(CNCN)=[C:1]=[O:2].[ClH:3]
bonds: broken C1-Cl3, O2-H4; formed Cl3-H4
reaction energy: 9.1 ± 0.6 kcal/mol
barrier: 45.5 ± 0.6 kcal/mol

reactant: C/C(C[NH:1][CH2:2][NH2:3])=C(/O)Cl
product: C/C(C[N:1]=[CH2:2])=C(/O)Cl.[NH3:3]
bonds: broken N1-H4, C2-N3; formed N3-H4
reaction energy: 7.3 ± 0.6 kcal/mol
barrier: 47.9 ± 0.6 kcal/mol

reactant: C/C(C[NH:1][CH2:2][NH2:3])=C(/O)Cl
product: C/C(C[NH2:1])=C(/O)Cl.[CH2:2]=[NH:3]
bonds: broken N1-C2, N3-H4; formed N1-H4
reaction energy: 12.4 ± 0.6 kcal/mol
barrier: 54.8 ± 0.6 kcal/mol